[4+2] cycloaddition, calculated (gas phase, electronic energies; relative to separate molecules; from a machine-learned potential, ±0.04 eV)

(reaction energy; eV)
- C=CC(=O)S.CC#CC(N)O → CC1=C(C(N)O)OC(S)=CC1: -1.62
- O=C1CC=C1Cl.c1nnns1 → O=C1C[C@@H]2N3N=N[C@@H](S3)[C@]12Cl: +0.19
- C=C(C=S)SC.OC1=NSCC1 → CSC1=CSC2(O)CCSN2C1: -0.69
- C#CC1=CCC1.S=C1SC=C1Cl → S=C1S[C@@H]2C=C=C3CC[C@@H]3[C@]12Cl: -1.39
- C#CC1=CCC1.S=C1SC=C1Cl → S=C1S[C@@H]2C=C=C3CC[C@H]3[C@]12Cl: -1.32
- C=C/C=C/F.CC=C=S → C[C@@H]1C(=S)CC=C[C@@H]1F: -2.11